Lowest calculated barriers found (electronic energies, gas phase; products apart; machine-learned potential, ±2 kJ/mol)

**C[C@@](N)(Cl)[C@@H](O)ON**
  CC(=N)C(O)ON.Cl   barrier 110 kJ/mol, ΔE = +68 kJ/mol  (loss of hydrogen chloride)
  C=C(N)C(O)ON.Cl   barrier 121 kJ/mol, ΔE = +90 kJ/mol  (loss of hydrogen chloride)
  CC(N)(Cl)C=O.NO   barrier 215 kJ/mol, ΔE = +73 kJ/mol